Computed reactions and their energies (gas phase, electronic energies; products apart; closed-shell steps only; ±0.6 kcal/mol)

reactant: C[C:1]12C[N:3]1C=N[CH2:2]2
product: C[CH:1]1C[N:3]=CN=[CH:2]1
bonds: broken C1–N3, C2–H4; formed C1–H4
reaction energy: -13 kcal/mol

reactant: C[C:1]12C[N:4]1C=[N:3][CH2:2]2
product: C[C:1]1=[CH:2][NH:3]C=[N:4]C1
bonds: broken C1–N4, C2–H5; formed N3–H5
reaction energy: -19 kcal/mol

reactant: C[C:1]12C[N:2]=C[N:3]1[CH2:4]2
product: C[C:1]1=[CH:4][N:3]=C[NH:2]C1
bonds: broken C1–N3, C4–H5; formed N2–H5
reaction energy: -18 kcal/mol

reactant: C1=NC[C:2]2([CH3:1])C[N:3]12
product: C1=NC[C:2](=[CH2:1])C[NH:3]1
bonds: broken C1–H4, C2–N3; formed N3–H4
reaction energy: -11 kcal/mol


reactant: C(=[N:3][C:2]1([CH3:1])CC=CC1)=[O:4]
product: C(#[N:3])[OH:4].C1=CC[C:2](=[CH2:1])C1
bonds: broken C1–H5, C2–N3; formed O4–H5
reaction energy: 45 kcal/mol

reactant: C[C:1]1(N=[C:2]=O)C[CH:4]=C[CH2:3]1
product: C[C:1]1=N[C:2](=O)[CH:4](C=[CH2:3])C1
bonds: broken C1–C3; formed C2–C4
reaction energy: 7 kcal/mol

reactant: C[C:1]1([N:2]=C=O)CC=C[CH2:3]1
product: C[C:1]1=[CH:3]C=CC1.O=C=[NH:2]
bonds: broken C1–N2, C3–H4; formed N2–H4
reaction energy: 14 kcal/mol

reactant: CC1([N:1]=[C:2]=O)C[CH:4]=C[CH2:3]1
product: C[C@]12C[C@H:4](C=[CH:3]1)[C:2](=O)[NH:1]2
bonds: broken C3–H5; formed N1–H5, C2–C4
reaction energy: 3 kcal/mol

reactant: C[C:1]1(N=[C:2]=O)CC=C[CH2:3]1
product: C[C:1]1=N[C:2](=O)[CH2:3]C=CC1
bonds: broken C1–C3; formed C2–C3
reaction energy: 9 kcal/mol

reactant: CC1([N:1]=[C:2]=O)C[CH:3]=[CH:4][CH2:5]1
product: C[C@@]12C[C@H:3]3[C:2](=O)[N:1]1[C@@H:5]2[CH2:4]3
bonds: broken C5–H6; formed N1–C5, C2–C3, C4–H6
reaction energy: 12 kcal/mol